Computed reactant, transition state and product (gas phase, no zero-point energy; from a machine-learned potential, ±0.02 eV)

C=C1CC(N)(F)C1 → C=C1CC(=N)C1.F (loss of hydrogen fluoride)

Start (Å)
C 0.60 2.21 -0.53
C 0.16 1.06 -0.04
C -1.08 0.23 -0.28
C -0.31 -0.96 0.33
N 0.17 -1.86 -0.64
F -1.02 -1.61 1.34
C 0.76 0.00 0.86
H 1.57 2.61 -0.26
H 0.00 2.79 -1.23
H -1.43 0.11 -1.30
H -1.91 0.53 0.37
H -0.58 -2.36 -1.08
H 0.81 -2.53 -0.23
H 0.59 0.22 1.92
H 1.80 -0.28 0.70

Saddle point (Å), 2.05 eV above the start
C 0.63 2.39 -0.40
C 0.26 1.16 -0.09
C -0.92 0.26 -0.45
C -0.06 -0.88 0.03
N 0.04 -2.11 -0.36
F -1.90 -1.79 0.90
C 0.94 0.03 0.68
H 1.56 2.80 -0.04
H 0.00 3.02 -1.01
H -1.23 0.20 -1.49
H -1.78 0.37 0.20
H -0.91 -2.51 -0.36
H 0.78 -2.67 0.04
H 0.74 0.08 1.75
H 2.00 -0.19 0.51

Product (Å), +0.19 eV from the start
C 0.62 2.52 -0.23
C 0.39 1.23 -0.02
C -0.79 0.31 -0.33
C 0.08 -0.83 0.19
N -0.13 -2.08 0.21
F -2.46 -2.77 -0.77
C 1.21 0.11 0.60
H 1.56 2.97 0.06
H -0.11 3.15 -0.72
H -1.08 0.21 -1.37
H -1.68 0.47 0.27
H -1.60 -2.61 -0.40
H 0.65 -2.60 0.61
H 1.34 0.18 1.68
H 2.17 -0.10 0.13

Changing bonds at start, saddle and product (Å; atoms numbered as listed): C4–F6 1.40, 2.23, 3.34; N5–H12 1.01, 1.04, 1.68; F6–H12 2.58, 1.76, 0.95